Isomers, calculated energies in eV (gas phase, electronic energies; best shapes found; ±0.02 eV)

N=C1CCCC1CN < C=CC(CN)C(C)=N < C[C@H]1CC(=N)[C@H]1CN < C=CC(CN)C(=C)N < NC[C@H]1[C@H]2CC[C@@]12N
0.00, 0.75, 0.84, 0.91, 1.55

---

OCC1(O)OB(O)CS1 < O=C(CO)OB(O)CS < O=C(CO)SCB(O)O < O=C1C[OH+][B-](O)(CS)O1
0.00, 0.01, 0.03, 0.14